Calculated reaction energies (gas phase, no zero-point energy; products apart; closed-shell steps only; from a machine-learned potential, ±0.7 kcal/mol)

CC[C@@H]1[C@H](C)NC12CC2
- C=CC(CC)C1(N)CC1: energy change -7.6 kcal/mol
- C/C=C/C(C)NC1CC1: energy change -4.2 kcal/mol
- C/C=C\CC.N=C1CC1: energy change 23.4 kcal/mol  (retro-[2+2] cycloaddition)
- CC[C@@H](C1=CC1)[C@H](C)N: energy change 15.4 kcal/mol
- C.CCC1C=NC12CC2: energy change 16.3 kcal/mol  (loss of methane)
- CC[C@@H]1[C@H](C)N1C1CC1: energy change 4.5 kcal/mol

* * *

C=C(N)[C@@](F)(Br)[C@@H](C)OC
- COC(C)/C(F)=C(/N)CBr: energy change -2.0 kcal/mol  ([1,3] shift of a group)
- C/C(N)=C(/F)Br.C=COC: energy change 25.8 kcal/mol
- CO[C@H](C)[C@](F)(Br)C(C)=N: energy change -2.6 kcal/mol  ([1,3] hydrogen shift)
- C=C(N)/C(Br)=C(/C)OC.F: energy change 12.6 kcal/mol  (loss of hydrogen fluoride)
- C[C@H]1OC[C@@](C)(N)[C@@]1(F)Br: energy change -17.8 kcal/mol